Loss of formaldehyde, calculated (gas phase, electronic energies; products apart; closed-shell steps only)

(barrier, reaction energy; kcal/mol)
C/N=C(\CCl)CCO>>C=C(CCl)NC.C=O  34.9 ± 0.6  +21.4 ± 0.6
CON1C(=S)C=C1N=O>>C=O.O=NC1=NC(=S)C1  35.5 ± 2.1  -24.4 ± 2.1
C=C(N=O)C(C)(C)OC>>C=O.CC(C)=C(C)N=O  40.1 ± 0.6  +3.7 ± 0.6
C=CC(C)(OC)C(C)C>>C/C=C(\C)C(C)C.C=O  45.7 ± 0.4  +8.7 ± 0.4
C/N=C(\CCO)C(N)=O>>C=C(NC)C(N)=O.C=O  46.5 ± 0.6  +23.2 ± 0.6
CON1C(=S)C=C1N=O>>C=O.O=NC1=CC(S)=N1  48.5 ± 2.2  +4.6 ± 2.1
C=C=C(OC)OCC(N)[SiH3]>>C=O.CC#COCC(N)[SiH3]  54.3 ± 0.7  +19.1 ± 0.7
C/N=C/CC1CO1>>C=C/C=N/C.C=O  73.2 ± 0.5  +6.3 ± 0.5
CC(CF)PC(C)(C)CO>>C=O.CC(C)PC(C)CF  91.4 ± 0.7  +19.3 ± 0.7
C=C(CO)C[SiH2]C>>C=CC[SiH2]C.C=O  91.7 ± 0.5  +21.0 ± 0.5
C/N=C(/CCO)c1ccc(C#N)cc1>>C/N=C(/C)c1ccc(C#N)cc1.C=O  93.8 ± 1.0  +21.4 ± 1.0
CC(C)(OC=N)C(=O)CO>>C=O.CC(C)(C=O)OC=N  107.1 ± 0.7  +25.2 ± 0.7